Isomers by computed energy, kJ/mol (gas phase, electronic energies; best shapes found; ±1.5 kJ/mol)

O=C1CSC1  0
O=CC1CS1  15
C=COC=S  59
C1S[C@@H]2O[C@H]12  129